Computed reactions, easiest found (electronic energies, gas phase; reactants and products apart; closed-shell steps only; ±3 kJ/mol)

**C=CCOC=S.FC1(Cl)C2=C1C2**

| product | barrier (kJ/mol) | reaction energy (kJ/mol) |
|---|---|---|
| F[C@]1(Cl)[C@@H]2C[C@@]21C/C=C\OC=S | 4 | -336 |


**OCC(F)=C=C=NO**

| product | barrier (kJ/mol) | reaction energy (kJ/mol) |
|---|---|---|
| C=O.O/N=C/C#CF | 216 | 99 |
| O=NC=C=C(F)CO | 270 | 18 |
| ONC#CC1(F)CO1 | 278 | 60 |


**CC(N)(N)OO/N=C1/CN1**

| product | barrier (kJ/mol) | reaction energy (kJ/mol) |
|---|---|---|
| CC(N)(N)O.O=NC1=NC1 | 110 | -83 |